Easiest reactions found, calculated (gas phase, no zero-point energy; products apart; from a machine-learned potential)

product, barrier, reaction energy (kcal/mol)

Reactions of N[C@H]1SNC(=O)C[C@H]1O
N[C@H]1SN=C(O)C[C@H]1O	40.4 ± 0.6	3.5 ± 0.6
N=CC(O)C/C(O)=[NH+]\[S-]	46.1 ± 0.6	27.6 ± 0.6
C=C(O)NSC(N)C=O	47.0 ± 0.6	30.7 ± 0.6
NC1C=CC(=O)NS1.O	60.8 ± 0.7	13.3 ± 0.6
N[C@H]1SNC(O)=C[C@H]1O	68.1 ± 0.7	20.4 ± 0.6
CC(=O)NSC(N)C=O	88.8 ± 0.6	6.5 ± 0.6
N=CSNC(=O)C[CH-][OH2+]	89.4 ± 0.6	87.1 ± 0.6

Reactions of OC[C@]1(O)C[C@H](O)O1
O=C(CO)CC(O)O	42.0 ± 0.3	-12.1 ± 0.3
O=CCC(O)(O)CO	43.8 ± 0.4	-11.9 ± 0.3

Reactions of C/C=N/C1(C)CCCO1
CC/N=C(/C)CCC=O	49.9 ± 0.6	7.3 ± 0.6
C=CCO/C(C)=N\CC	67.4 ± 0.6	19.5 ± 0.6
CC1=CCCO1.CC=N	69.3 ± 0.6	22.9 ± 0.6
C=C(CCCO)/N=C/C	71.0 ± 0.6	15.4 ± 0.6